Lowest calculated barriers found (electronic energies, gas phase; products apart; machine-learned potential)

From C=C[C@H](O)[C@](C)(F)C(=C)C

| product | reaction energy (kcal/mol) | barrier (kcal/mol) | kind |
|---|---|---|---|
| C/C(F)=C(/C)CC/C=C\O | -1.7 ± 0.7 | 37.8 ± 0.7 | [3,3] sigmatropic shift |
| C=CC(O)C(=C)C(=C)C.F | 15.9 ± 0.7 | 55.1 ± 0.7 | loss of hydrogen fluoride |
| C=C/C(O)=C(\C)C(=C)C.F | 10.2 ± 0.7 | 61.2 ± 0.7 | loss of hydrogen fluoride |
| C=C[C@@H]1OC(C)(C)[C@@]1(C)F | 1.5 ± 0.7 | 64.0 ± 0.7 |  |
| CC1=C(C)[C@H]2O[C@H]2CC1.F | 2.2 ± 0.7 | 66.9 ± 0.9 | loss of hydrogen fluoride |
| C=C=CO.CC(C)=C(C)F | 36.0 ± 0.7 | 70.7 ± 0.7 |  |
| C=C[C@@H]1OC[C@@H](C)[C@@]1(C)F | -9.4 ± 0.7 | 74.8 ± 0.7 |  |
| C=C[C@@H]1OC[C@H](C)[C@@]1(C)F | -8.4 ± 0.7 | 77.1 ± 0.7 |  |
| C=C=CC(C)(F)C(=C)C.O | 24.8 ± 0.7 | 82.6 ± 0.7 | loss of water |

---

From C=C/C(Br)=C(\F)C(F)=S

| product | reaction energy (kcal/mol) | barrier (kcal/mol) | kind |
|---|---|---|---|
| C=CC1(Br)SC(F)=C1F | 13.6 ± 0.6 | 38.3 ± 2.1 | ring closure (ring of 4) |
| FC(=S)C1(F)CC=C1Br | 4.6 ± 0.6 | 45.0 ± 0.6 | ring closure (ring of 4) |
| C=C=C(Br)/C(F)=C(/F)S | 22.9 ± 0.6 | 67.9 ± 0.6 | [1,5] hydrogen shift |